Computed reactant, transition state and product (gas phase, no zero-point energy; from a machine-learned potential, ±0.5 kcal/mol)

CC1(C)[C@H](O)CO[C@@H]1CO → CC1(C)C=COC1CO.O (loss of water)

24
reactant, positions in Å
C 0.6 -1.3 -1.1
C -0.0 -0.6 0.1
C -0.2 -1.6 1.2
C -1.4 -0.0 -0.2
O -1.5 0.6 -1.5
C -1.6 1.0 0.9
O -0.3 1.4 1.3
C 0.7 0.6 0.6
C 1.4 1.5 -0.4
O 2.6 1.0 -0.9
H -0.0 -2.1 -1.4
H 1.6 -1.7 -0.9
H 0.8 -0.6 -2.0
H -0.6 -1.2 2.1
H 0.8 -2.0 1.5
H -0.8 -2.5 0.9
H -2.2 -0.8 -0.2
H -1.4 -0.0 -2.2
H -2.1 1.9 0.5
H -2.1 0.6 1.7
H 1.5 0.3 1.3
H 0.7 1.7 -1.3
H 1.5 2.5 0.0
H 3.2 1.1 -0.2

24
transition state, 73.1 kcal/mol above the reactant
C 0.6 -1.2 -1.1
C 0.0 -0.7 0.2
C 0.0 -1.8 1.3
C -1.4 -0.3 0.1
O -1.5 0.9 -1.6
C -1.6 0.9 0.8
O -0.4 1.2 1.5
C 0.7 0.6 0.7
C 1.3 1.5 -0.3
O 2.5 1.1 -0.8
H 0.1 -2.1 -1.4
H 1.7 -1.5 -1.0
H 0.6 -0.5 -1.9
H -0.3 -1.4 2.2
H 1.1 -2.1 1.4
H -0.5 -2.6 1.0
H -2.2 -1.0 -0.2
H -2.2 0.7 -2.3
H -1.8 1.4 -0.4
H -2.4 1.1 1.5
H 1.5 0.3 1.5
H 0.6 1.6 -1.2
H 1.4 2.5 0.2
H 3.2 1.2 -0.1

24
product, 5.8 kcal/mol relative to the reactant
C 0.5 -1.2 -1.1
C -0.0 -0.8 0.3
C 0.2 -1.9 1.3
C -1.5 -0.4 0.3
O -1.4 1.6 -2.3
C -1.6 0.7 1.0
O -0.5 1.3 1.4
C 0.6 0.5 0.9
C 1.3 1.4 -0.1
O 2.6 0.9 -0.5
H -0.1 -2.1 -1.4
H 1.5 -1.5 -1.0
H 0.3 -0.5 -1.8
H -0.1 -1.6 2.3
H 1.3 -2.2 1.4
H -0.3 -2.8 1.0
H -2.3 -1.0 -0.0
H -2.2 1.7 -2.8
H -1.7 1.1 -1.5
H -2.5 1.3 1.3
H 1.3 0.3 1.7
H 0.7 1.6 -1.0
H 1.5 2.4 0.3
H 3.2 1.0 0.1

Changing bonds at start, saddle and product (Å; atoms numbered as listed): C4–O5 1.42, 2.02, 3.30; C6–H19 1.09, 1.34, 2.51; O5–H19 2.39, 1.33, 0.96


CO/C(C)=C\CN → C=CC(C)(N)OC ([1,3] shift of a group)

18
reactant, positions in Å
C 1.8 -0.9 1.1
O 0.4 -0.7 1.1
C -0.1 0.5 0.6
C 0.5 1.7 1.2
C -1.0 0.5 -0.4
C -1.5 -0.8 -1.1
N -0.8 -1.0 -2.3
H 1.9 -1.9 1.4
H 2.2 -0.8 0.1
H 2.3 -0.2 1.7
H 0.4 1.7 2.3
H 1.5 1.8 1.0
H -0.0 2.6 0.8
H -1.3 1.4 -0.8
H -1.3 -1.6 -0.4
H -2.6 -0.7 -1.2
H -1.2 -1.8 -2.8
H -0.9 -0.2 -2.9

18
transition state, 65.1 kcal/mol above the reactant
C 1.5 -1.1 1.0
O 0.1 -0.8 1.0
C -0.2 0.4 0.4
C 0.6 1.6 0.7
C -1.5 0.4 -0.2
C -2.1 -0.7 -0.7
N 0.2 -0.7 -1.8
H 1.6 -2.1 1.5
H 1.9 -1.1 -0.0
H 2.1 -0.4 1.6
H 0.7 1.7 1.8
H 1.6 1.5 0.3
H 0.1 2.5 0.3
H -1.9 1.4 -0.4
H -1.7 -1.7 -0.4
H -2.9 -0.7 -1.3
H 0.7 -1.0 -2.6
H -0.3 0.2 -2.2

18
product, -4.5 kcal/mol relative to the reactant
C 1.5 -1.5 0.5
O 0.2 -1.1 0.3
C 0.0 0.2 -0.3
C 0.7 1.3 0.5
C -1.5 0.5 -0.3
C -2.4 -0.3 0.2
N 0.6 0.2 -1.6
H 1.4 -2.6 0.7
H 2.1 -1.4 -0.4
H 2.0 -1.0 1.3
H 0.4 1.2 1.6
H 1.8 1.2 0.4
H 0.5 2.3 0.2
H -1.7 1.4 -0.7
H -2.2 -1.3 0.6
H -3.5 -0.1 0.1
H 0.7 1.1 -2.0
H -0.1 -0.4 -2.2

Changing bonds at start, saddle and product (Å; atoms numbered as listed): C6–N7 1.47, 2.48, 3.51; C3–N7 3.33, 2.52, 1.46


C=CC(C)PCC(=C)C → C=C1CCCC(C)PC1

24
reactant, positions in Å
C 1.6 -1.3 -0.1
C 1.2 -0.8 1.0
C -0.3 -0.5 1.5
C -0.6 -1.4 2.7
P -1.7 -0.7 0.3
C -1.6 0.8 -0.8
C -0.3 1.1 -1.5
C -0.0 0.6 -2.8
C 0.7 2.0 -0.9
H 0.9 -1.6 -0.9
H 2.6 -1.5 -0.3
H 1.9 -0.6 1.8
H -0.3 0.5 1.8
H 0.2 -1.3 3.4
H -1.5 -1.2 3.1
H -0.6 -2.5 2.4
H -1.1 -1.6 -0.6
H -2.4 0.7 -1.5
H -1.8 1.7 -0.2
H 0.9 0.8 -3.3
H -0.7 -0.0 -3.2
H 0.2 3.0 -0.8
H 0.9 1.7 0.1
H 1.6 2.1 -1.4

24
transition state, 38.2 kcal/mol above the reactant
C 1.1 -1.0 -0.5
C 1.0 -0.3 0.7
C -0.3 -0.3 1.5
C -0.4 -1.5 2.4
P -1.9 -0.2 0.4
C -1.6 1.0 -1.0
C -0.2 1.2 -1.5
C 0.5 0.1 -2.1
C 0.6 2.0 -0.7
H 0.4 -1.7 -0.7
H 2.1 -1.2 -0.8
H 1.9 -0.1 1.3
H -0.3 0.6 2.1
H 0.4 -1.5 3.1
H -1.3 -1.5 2.9
H -0.4 -2.4 1.8
H -1.6 -1.4 -0.3
H -2.2 0.5 -1.8
H -2.0 1.9 -0.7
H 1.5 0.4 -2.5
H -0.0 -0.6 -2.6
H 0.1 2.8 -0.1
H 0.9 1.1 0.2
H 1.6 2.3 -1.0

24
product, -17.9 kcal/mol relative to the reactant
C 1.2 -0.8 -0.5
C 1.0 -0.1 0.9
C -0.4 -0.4 1.5
C -0.4 -1.8 2.2
P -1.9 -0.2 0.5
C -1.5 1.2 -0.7
C -0.1 1.2 -1.3
C 0.5 -0.1 -1.7
C 0.5 2.4 -1.5
H 0.9 -1.8 -0.5
H 2.3 -0.8 -0.7
H 1.7 -0.5 1.6
H -0.5 0.3 2.3
H 0.3 -1.9 3.0
H -1.4 -2.0 2.6
H -0.3 -2.6 1.4
H -1.6 -1.3 -0.4
H -2.2 1.0 -1.5
H -1.8 2.1 -0.2
H 1.3 0.1 -2.4
H -0.2 -0.7 -2.2
H -0.0 3.3 -1.2
H 1.2 0.9 0.8
H 1.4 2.5 -2.0

Bond lengths, start to saddle to product (Å; atoms in order): C9–H23 1.09, 1.28, 2.84; C1–C8 3.63, 2.02, 1.56; C2–H23 2.64, 1.49, 1.09